Computed activation energies (gas phase, electronic energies; closed-shell steps only; machine-learned potential, ±0.019 eV)

# COC(=O)ON
→ COC1(O)NO1: Ea = 2.92 eV
→ CON.O=C=O: Ea = 2.96 eV
→ NO.O=C1CO1: Ea = 4.18 eV